Loss of ketene, calculated reaction energy and barrier (gas phase, electronic energies; products apart; closed-shell steps only; machine-learned potential, ±0.6 kcal/mol)

reaction energy, barrier in kcal/mol
C#COCN(O)PC>>C=C=O.C=[N+]([O-])PC  -16.0  14.4
C=C(O)O/C(=C/C)CF>>C=C=O.CCC(=O)CF  -1.7  33.7
C=C(O)O/C(=C/C)CF>>C/C=C(/O)CF.C=C=O  9.7  45.4
C#CC(F)(CC=O)N=C>>C#C/C(F)=N/C.C=C=O  15.2  58.4
C=CC(Cl)(CC)C(C)=O>>C/C=C(/Cl)CC.C=C=O  25.1  73.3
CC(=O)C(=N)C#N>>C=C=O.N=C=C=N  70.0  81.6
CC(=O)C(=N)C#N>>C=C=O.N#CC=N  29.1  86.5
C=COC(=O)OCF>>C=C=O.O=COCF  17.4  91.8